Lowest calculated barriers found (electronic energies, gas phase; relative to separate molecules; products apart, ions in contact)

Reactant: C=CC(=C=N)C(C)N
Product: CC(N)C1=CCC1=N
Reaction energy: -2.9 ± 0.6 kcal/mol
Barrier: 36.8 ± 0.6 kcal/mol

Reactant: C=CC(=C=N)C(C)N
Product: C/C=C(\C#N)C(C)N
Reaction energy: -29.1 ± 0.6 kcal/mol
Barrier: 37.1 ± 0.6 kcal/mol

Reactant: C=CC(=C=N)C(C)N
Product: C=CC#CN.CC=N
Reaction energy: 31.0 ± 0.6 kcal/mol
Barrier: 48.9 ± 0.6 kcal/mol

Reactant: C=CC(=C=N)C(C)N
Product: C=C[C@@]1(C=N)N[C@@H]1C
Reaction energy: 5.0 ± 0.6 kcal/mol
Barrier: 60.9 ± 2.1 kcal/mol

Reactant: C=CC(=C=N)C(C)N
Product: C=C[C@@]1([C@H](C)N)C=N1
Reaction energy: 17.7 ± 0.6 kcal/mol
Barrier: 62.7 ± 0.6 kcal/mol

Reactant: C=CC(=C=N)C(C)N
Product: C/C=C1/C(=N)C1(C)N
Reaction energy: 20.1 ± 0.6 kcal/mol
Barrier: 67.3 ± 0.6 kcal/mol

Reactant: [BH3-]O/C(COC)=[O+]\C
Product: BOC(=O)COC.C
Reaction energy: -33.2 ± 0.6 kcal/mol
Barrier: 51.3 ± 0.6 kcal/mol

Reactant: [BH3-]O/C(COC)=[O+]\C
Product: [BH3-][OH+]/C(=C/OC)OC
Reaction energy: 29.6 ± 0.6 kcal/mol
Barrier: 73.5 ± 0.6 kcal/mol

Reactant: [BH3-]O/C(COC)=[O+]\C
Product: BOC1(OC)CO1.C
Reaction energy: -9.2 ± 0.6 kcal/mol
Barrier: 73.5 ± 0.6 kcal/mol

Reactant: O=NC(=O)CO
Product: C=O.O=C=NO
Reaction energy: 4.6 ± 2.0 kcal/mol
Barrier: 35.3 ± 2.0 kcal/mol

Reactant: O=NC(=O)CO
Product: O=C/C(O)=N\O
Reaction energy: -21.6 ± 2.0 kcal/mol
Barrier: 39.9 ± 2.1 kcal/mol

Reactant: O=NC(=O)CO
Product: O=NCO.[C-]#[O+]
Reaction energy: -3.4 ± 2.0 kcal/mol
Barrier: 44.0 ± 2.0 kcal/mol

Reactant: O=NC(=O)CO
Product: O=[NH+]/C([O-])=C/O
Reaction energy: 3.7 ± 2.1 kcal/mol
Barrier: 52.8 ± 2.0 kcal/mol

Reactant: CC(C)OC(C)(Cl)Br
Product: Br.C=C(Cl)OC(C)C
Reaction energy: 22.7 ± 0.6 kcal/mol
Barrier: 33.8 ± 0.6 kcal/mol

Reactant: CC(C)OC(C)(Cl)Br
Product: C=C(Br)OC(C)C.Cl
Reaction energy: 21.5 ± 0.6 kcal/mol
Barrier: 39.0 ± 0.6 kcal/mol

Reactant: CC(C)OC(C)(Cl)Br
Product: CC(=O)Cl.CC(C)Br
Reaction energy: -2.8 ± 0.6 kcal/mol
Barrier: 49.7 ± 0.6 kcal/mol

Reactant: CC(C)OC(C)(Cl)Br
Product: CC(=O)Br.CC(C)Cl
Reaction energy: -2.0 ± 0.6 kcal/mol
Barrier: 54.5 ± 0.6 kcal/mol

Reactant: CC(C)OC(C)(Cl)Br
Product: C=CC.CC(O)(Cl)Br
Reaction energy: 20.0 ± 0.6 kcal/mol
Barrier: 58.3 ± 0.6 kcal/mol

Reactant: CC(C)OC(C)(Cl)Br
Product: CC(C)OC(Cl)CBr
Reaction energy: 1.1 ± 0.6 kcal/mol
Barrier: 70.2 ± 0.6 kcal/mol

Reactant: CC(C)OC(C)(Cl)Br
Product: C=C(Cl)Br.CC(C)O
Reaction energy: 26.9 ± 0.6 kcal/mol
Barrier: 80.8 ± 0.6 kcal/mol

Reactant: O=C=C1C(=O)NCC1N=O
Product: O=C1NCc2[nH]oc(=O)c21
Reaction energy: -29.0 ± 0.7 kcal/mol
Barrier: 28.9 ± 0.7 kcal/mol

Reactant: O=C=C1C(=O)NCC1N=O
Product: O=C1NCC2=NOC(=O)C12
Reaction energy: -29.9 ± 0.7 kcal/mol
Barrier: 30.7 ± 0.7 kcal/mol

Reactant: O=C=C1C(=O)NCC1N=O
Product: O=C=C1C(O)=NCC1N=O
Reaction energy: 11.6 ± 0.7 kcal/mol
Barrier: 54.0 ± 0.7 kcal/mol

Reactant: O=C=C1C(=O)NCC1N=O
Product: O=C=C1C(=O)NC/C1=N\O
Reaction energy: -20.3 ± 0.7 kcal/mol
Barrier: 63.3 ± 0.7 kcal/mol

Reactant: O=C=C1C(=O)NCC1N=O
Product: O=C=CC(CN=C=O)N=O
Reaction energy: 16.0 ± 0.7 kcal/mol
Barrier: 86.0 ± 0.7 kcal/mol

Reactant: O=C=C1C(=O)NCC1N=O
Product: N=CC(N=O)C(=C=O)C=O
Reaction energy: 26.0 ± 0.7 kcal/mol
Barrier: 89.5 ± 0.8 kcal/mol

Reactant: CCN(F)C(C)SC
Product: CCN(SC)C(C)F
Reaction energy: -37.9 ± 0.6 kcal/mol
Barrier: 37.9 ± 0.6 kcal/mol

Reactant: CCN(F)C(C)SC
Product: C/C=N/C(C)SC.F
Reaction energy: -34.9 ± 0.6 kcal/mol
Barrier: 45.0 ± 0.6 kcal/mol

Reactant: CCN(F)C(C)SC
Product: CC/N=C(/C)SC.F
Reaction energy: -37.9 ± 0.6 kcal/mol
Barrier: 45.2 ± 0.6 kcal/mol

Reactant: CCN(F)C(C)SC
Product: CC/N=C(\C)SC.F
Reaction energy: -38.6 ± 0.6 kcal/mol
Barrier: 46.3 ± 0.6 kcal/mol

Reactant: CCN(F)C(C)SC
Product: C/C=N\C(C)SC.F
Reaction energy: -31.1 ± 0.6 kcal/mol
Barrier: 53.2 ± 0.6 kcal/mol

Reactant: CCN(F)C(C)SC
Product: CC/N=C/SC.CF
Reaction energy: -22.1 ± 0.6 kcal/mol
Barrier: 85.4 ± 0.6 kcal/mol

Reactant: CC(SN)C1(N)CC1
Product: C/C=C(/N)CCSN
Reaction energy: -8.3 ± 0.6 kcal/mol
Barrier: 52.5 ± 0.6 kcal/mol

Reactant: CC(SN)C1(N)CC1
Product: CCC(=N)C(C)SN
Reaction energy: -13.8 ± 0.6 kcal/mol
Barrier: 59.6 ± 0.6 kcal/mol

Reactant: CC(SN)C1(N)CC1
Product: C[C-](SN)C1([NH3+])CC1
Reaction energy: 58.1 ± 0.6 kcal/mol
Barrier: 65.8 ± 0.6 kcal/mol

Reactant: CC(SN)C1(N)CC1
Product: CCSN.N=C1CC1
Reaction energy: 33.7 ± 0.6 kcal/mol
Barrier: 111.4 ± 0.6 kcal/mol

Reactant: C[C@@H]1C[C@@]2(C)C[C@]1(C)N2
Product: C=C(C)CC(C)C(C)=N
Reaction energy: -1.9 ± 0.7 kcal/mol
Barrier: 49.0 ± 2.1 kcal/mol

Reactant: C[C@@H]1C[C@@]2(C)C[C@]1(C)N2
Product: C=C(C)C(C)CC(C)=N
Reaction energy: -0.7 ± 0.7 kcal/mol
Barrier: 49.9 ± 2.1 kcal/mol

Reactant: O=C1CCCC1(O)Cl
Product: Cl.O=C1CCCC1=O
Reaction energy: 16.6 ± 0.6 kcal/mol
Barrier: 37.6 ± 0.6 kcal/mol

Reactant: O=C1CCCC1(O)Cl
Product: Cl.O=C1CCC=C1O
Reaction energy: 11.2 ± 0.6 kcal/mol
Barrier: 42.3 ± 0.6 kcal/mol

Reactant: O=C1CCCC1(O)Cl
Product: O=C1CC[C@@H](Cl)[C@H]1O
Reaction energy: 4.6 ± 0.6 kcal/mol
Barrier: 67.1 ± 0.6 kcal/mol

Reactant: O=C1CCCC1(O)Cl
Product: OC1=CCCC1(O)Cl
Reaction energy: 12.2 ± 0.6 kcal/mol
Barrier: 79.8 ± 0.6 kcal/mol

Reactant: O=C1CCCC1(O)Cl
Product: CCCC(=O)C(=O)Cl
Reaction energy: 8.1 ± 0.6 kcal/mol
Barrier: 92.0 ± 0.6 kcal/mol

Reactant: C=C(C)C(O)=S.CC1C(=N)N1O
Product: C/C(CON1C(=N)C1C)=C(\O)S
Reaction energy: 0.1 ± 0.8 kcal/mol
Barrier: 25.0 ± 0.8 kcal/mol

Reactant: C=C/C=C(\C)N(NC)SN
Product: C=CC/C(C)=N\SN.C=N
Reaction energy: -4.7 ± 0.7 kcal/mol
Barrier: 44.9 ± 0.7 kcal/mol

Reactant: NC(Cl)CCC[O-]
Product: N=CCCCO.[Cl-]
Reaction energy: -29.0 ± 0.5 kcal/mol
Barrier: 0.4 ± 0.5 kcal/mol

Reactant: NC(Cl)CCC[O-]
Product: NC1CCCO1.[Cl-]
Reaction energy: -37.8 ± 0.5 kcal/mol
Barrier: 10.2 ± 0.5 kcal/mol

Reactant: NC(Cl)CCC[O-]
Product: N/C=C/CCO.[Cl-]
Reaction energy: -33.9 ± 0.5 kcal/mol
Barrier: 14.7 ± 0.5 kcal/mol

Reactant: NC(Cl)CCC[O-]
Product: N[C]CCCO.[Cl-]
Reaction energy: -10.8 ± 0.5 kcal/mol
Barrier: 23.7 ± 0.5 kcal/mol

Reactant: NC(Cl)CCC[O-]
Product: NC(Cl)C[CH-]CO
Reaction energy: 26.4 ± 0.5 kcal/mol
Barrier: 45.9 ± 0.5 kcal/mol

Reactant: NC(Cl)CCC[O-]
Product: NC(Cl)CC[CH-]O
Reaction energy: 41.7 ± 0.5 kcal/mol
Barrier: 68.9 ± 0.5 kcal/mol